Loss of bromide: 4 computed examples (gas phase, electronic energies; closed-shell steps only; from a machine-learned potential, ±0.5 kcal/mol)

(barrier; kcal/mol)
O=C(O)N(O)NBr>>N[N+](=O)C(=O)O.[Br-]  48.9
NC(C=O)CBr>>O=CC1C[NH2+]1.[Br-]  41.7
NC(C=O)CBr>>[Br-].[NH2+]=CCC=O  52.3
C=C1/C(=N/C)[C@H](Br)N(O)[Si@@H]1N>>C=NC1=C[NH+](O)[SiH](N)C1=C.[Br-]  74.1